Computed reactions and their energies (gas phase, electronic energies; reactants and products apart; from a machine-learned potential, ±0.018 eV)

Reactant: C/C=C\C(=O)OC.CCO
Product: C/C=C\C(=O)OCC.CO
Reaction energy: 0.01 eV

Reactant: C/C=C\C(=O)OC.CCO
Product: CCOC(C)CC(=O)OC
Reaction energy: -0.77 eV

Reactant: C/C=C\C(=O)OC.CCO
Product: CO/C(O)=C/C(C)CCO
Reaction energy: 0.25 eV

Reactant: C#C/C=C\C(=O)OC.C=[O+][O-]
Product: C#C/C=C\C1(OC)OCOO1
Reaction energy: -1.65 eV

Reactant: C#C/C=C\C(=O)OC.C=[O+][O-]
Product: C#C[C@H]1COO[C@H]1C(=O)OC
Reaction energy: -2.57 eV

Reactant: C#C/C=C\C(=O)OC.C=[O+][O-]
Product: COC(=O)/C=C\C1=CCOO1
Reaction energy: -3.41 eV